Calculated start, saddle point and product (electronic energies, gas phase; from a machine-learned potential, ±0.7 kcal/mol)

N[C@@]12C[C@@H]1N2CO → N[C]C/C=N/CO

Reactant (Å):
N -1.361 -0.216 -1.392
C -0.669 -0.562 -0.229
C -0.532 -1.855 0.508
C 0.641 -1.005 0.132
N 0.109 0.245 0.769
C 0.690 1.433 0.168
O 1.839 1.815 0.880
H -2.267 0.181 -1.189
H -0.844 0.410 -1.990
H -0.689 -2.738 -0.097
H -0.822 -1.909 1.550
H 1.594 -1.142 -0.344
H 1.019 1.279 -0.866
H -0.069 2.219 0.187
H 1.618 1.737 1.812

Transition state (Å), 18.2 kcal/mol above it:
N -1.356 -0.311 -1.637
C -0.575 -0.902 -0.739
C -0.654 -1.810 0.380
C 0.463 -0.748 0.315
N -0.021 0.408 0.889
C 0.676 1.579 0.466
O 2.099 1.494 0.498
H -2.349 -0.253 -1.474
H -0.961 0.387 -2.241
H -0.300 -2.813 0.165
H -1.396 -1.709 1.165
H 1.509 -1.012 0.201
H 0.438 1.803 -0.584
H 0.335 2.416 1.077
H 2.349 1.362 1.415

Product (Å), at -13.2 kcal/mol:
N -1.860 -1.247 -2.178
C -0.670 -1.337 -1.646
C -0.729 -1.086 -0.165
C 0.369 -0.161 0.263
N 0.104 0.900 0.904
C 1.191 1.771 1.296
O 2.502 1.344 0.999
H -2.702 -1.011 -1.654
H -1.983 -1.406 -3.164
H -0.540 -2.063 0.296
H -1.691 -0.707 0.206
H 1.383 -0.439 -0.022
H 1.055 2.713 0.769
H 1.076 1.958 2.365
H 2.752 0.665 1.629

Bond lengths, start to saddle to product (Å; atoms in order): C2–C4 1.43, 1.49, 2.47; C2–N5 1.50, 2.16, 3.48


CN(CC1CO1)C(=O)CCC#N → CC(=O)CN(C)C(=O)CCC#N

Reactant (Å):
C 0.247 -1.820 0.446
C -0.458 -0.579 -0.071
O -1.025 -0.583 -1.153
N -0.432 0.516 0.735
C 0.382 0.594 1.935
C -1.031 1.744 0.235
C 0.118 -2.955 -0.564
C 0.827 -4.146 -0.098
N 1.398 -5.073 0.292
C -0.056 2.565 -0.565
C -0.037 2.479 -2.022
O -0.642 3.596 -1.352
H -0.184 -2.121 1.402
H 1.298 -1.598 0.635
H -0.003 1.395 2.561
H 0.326 -0.329 2.505
H 1.430 0.804 1.715
H -1.388 2.319 1.090
H -1.878 1.487 -0.394
H 0.521 -2.653 -1.529
H -0.929 -3.201 -0.726
H 0.854 2.861 -0.051
H 0.872 2.717 -2.557
H -0.729 1.804 -2.507

Transition state (Å), 61.0 kcal/mol above it:
C 0.072 -1.790 0.345
C -0.616 -0.529 -0.139
O -1.289 -0.526 -1.156
N -0.443 0.594 0.624
C 0.434 0.632 1.783
C -1.027 1.828 0.191
C -0.138 -2.919 -0.658
C 0.523 -4.142 -0.205
N 1.057 -5.093 0.181
C 0.061 2.752 -0.534
C 0.594 2.069 -1.718
O -0.556 3.904 -0.743
H -0.327 -2.076 1.319
H 1.137 -1.603 0.489
H 0.150 1.482 2.397
H 0.326 -0.266 2.383
H 1.482 0.746 1.502
H -1.389 2.393 1.044
H -1.826 1.630 -0.514
H 0.256 -2.640 -1.632
H -1.200 -3.112 -0.794
H 0.864 2.806 0.236
H 0.865 2.678 -2.568
H 0.473 1.006 -1.866

Product (Å), at -28.7 kcal/mol:
C 0.139 -1.728 0.455
C -0.641 -0.553 -0.109
O -1.252 -0.654 -1.162
N -0.623 0.602 0.612
C 0.218 0.815 1.775
C -1.281 1.771 0.063
C 0.042 -2.920 -0.490
C 0.801 -4.057 0.031
N 1.410 -4.937 0.466
C -0.346 2.707 -0.694
C 0.719 2.070 -1.546
O -0.497 3.905 -0.621
H -0.248 -1.996 1.439
H 1.184 -1.445 0.596
H -0.267 1.538 2.427
H 0.351 -0.106 2.332
H 1.201 1.207 1.503
H -1.756 2.338 0.862
H -2.040 1.427 -0.638
H 0.423 -2.657 -1.473
H -0.997 -3.215 -0.625
H 1.466 1.592 -0.911
H 1.197 2.830 -2.154
H 0.280 1.290 -2.170

Changing bonds at start, saddle and product (Å; atoms numbered as listed): C10–H22 1.09, 1.11, 2.14; C11–O12 1.44, 2.37, 2.39; C11–H22 2.20, 2.11, 1.09